[R]CC(=O)F with hydrogen fluoride (addition): computed barriers against R (gas phase, no zero-point energy; relative to separate molecules; lowest routes found)

R = nitro: F.O=C(F)C[N+](=O)[O-] → O=[N+]([O-])CC(O)(F)F

| R | barrier (kcal/mol) | reaction energy (kcal/mol) |
|---|---|---|
| trifluoromethyl | 39.6 ± 0.6 | -5.9 ± 0.6 |
| silyl | 37.1 ± 0.4 | -4.6 ± 0.4 |
| acetyl | 38.0 ± 0.6 | -8.8 ± 0.6 |
| ethynyl | 38.6 ± 0.5 | -6.6 ± 0.5 |
| difluoromethyl | 38.6 ± 0.6 | -5.6 ± 0.6 |
| methoxycarbonyl | 38.5 ± 0.7 | -5.4 ± 0.6 |
| oxiranyl | 37.8 ± 0.6 | -6.1 ± 0.6 |
| chloro | 38.2 ± 0.5 | -7.0 ± 0.4 |
| carboxy | 38.4 ± 0.6 | -9.2 ± 0.6 |
| carboxymethyl | 38.1 ± 0.6 | -5.4 ± 0.6 |
| propargyl | 39.0 ± 0.6 | -5.8 ± 0.6 |
| nitro | 38.5 ± 0.6 | -7.5 ± 0.6 |
| tert-butyl | 39.3 ± 0.6 | -3.6 ± 0.6 |
| methylsulfinyl | 38.5 ± 0.6 | -10.5 ± 0.6 |
| acetoxy | 40.6 ± 0.6 | -5.0 ± 0.6 |
| 2-thienyl | 37.4 ± 0.7 | -6.6 ± 0.7 |
| chloromethyl | 39.3 ± 0.5 | -4.5 ± 0.5 |
| H | 38.0 ± 0.4 | -6.1 ± 0.3 |
| ethyl | 37.7 ± 0.5 | -5.5 ± 0.5 |
| 4-pyridyl | 37.2 ± 0.8 | -6.9 ± 0.8 |
| 2-oxopropyl | 38.4 ± 0.6 | -5.0 ± 0.6 |